Easiest reactions found, calculated (gas phase, electronic energies; relative to separate molecules; products apart, ions in contact; closed-shell steps only; from a machine-learned potential)

Reactant: CC1=C(N)OO1.O=C1NC1CO
Product: C[C@]1([C@]2(O)N[C@H]2CO)OOC1=N
Barrier: 0.66 ± 0.04 eV
Reaction energy: -1.74 ± 0.04 eV

* * *

Reactant: C/C=N/[N+]1(CC)[BH2-]C1CC
Product: C/C=N/[NH+]1[BH2-]C1CC.C=C
Barrier: 4.01 ± 0.03 eV
Reaction energy: +1.08 ± 0.03 eV

* * *

Reactant: COC#CPC.CPOC#CO
Product: CO/C(C#[PH]C)=C(/O)[C]OPC
Barrier: 0.71 ± 0.04 eV
Reaction energy: -0.12 ± 0.10 eV

Reactant: COC#CPC.CPOC#CO
Product: COC#C[P-]C.CP[O+]=C=CO
Barrier: 1.01 ± 0.04 eV
Reaction energy: +0.73 ± 0.09 eV

* * *

Reactant: CC1=C=C(S)C2=C(CC2)C1
Product: CC1=CC(=S)C2=C(CC2)C1
Barrier: 0.71 ± 0.03 eV
Reaction energy: -2.37 ± 0.03 eV

Reactant: CC1=C=C(S)C2=C(CC2)C1
Product: C=C1CC(C)=C=C(S)C1=C
Barrier: 1.48 ± 0.03 eV
Reaction energy: -0.62 ± 0.03 eV

Reactant: CC1=C=C(S)C2=C(CC2)C1
Product: CC12CC#CC(S)=C1CC2
Barrier: 3.21 ± 0.03 eV
Reaction energy: +0.54 ± 0.03 eV

* * *

Reactant: CON(C(=O)Cl)C1CC1
Product: C=O.O/C(Cl)=N/C1CC1
Barrier: 2.02 ± 0.03 eV
Reaction energy: -0.52 ± 0.03 eV

Reactant: CON(C(=O)Cl)C1CC1
Product: COCC/C=N\C(=O)Cl
Barrier: 2.43 ± 0.09 eV
Reaction energy: -1.69 ± 0.03 eV

Reactant: CON(C(=O)Cl)C1CC1
Product: C=CCO/C(Cl)=N/OC
Barrier: 2.87 ± 0.03 eV
Reaction energy: +0.46 ± 0.03 eV

* * *

Reactant: CSNN(C)C.N=C1CCSS1
Product: CSN(C(=N)CCSS)N(C)C
Barrier: 1.46 ± 0.04 eV
Reaction energy: -0.45 ± 0.04 eV

Reactant: CSNN(C)C.N=C1CCSS1
Product: CSN(N(C)C)C1(N)CCSS1
Barrier: 1.86 ± 0.04 eV
Reaction energy: -0.56 ± 0.04 eV

* * *

Reactant: O=C[C@H]1C(=O)[C@H]1CS
Product: O=C/C=C\CS.[C-]#[O+]
Barrier: 1.16 ± 0.02 eV
Reaction energy: -0.83 ± 0.02 eV

Reactant: O=C[C@H]1C(=O)[C@H]1CS
Product: O=C(/C=C\O)/C=C\S
Barrier: 1.29 ± 0.02 eV
Reaction energy: -0.95 ± 0.02 eV

Reactant: O=C[C@H]1C(=O)[C@H]1CS
Product: O=C=CC(C=O)CS
Barrier: 1.32 ± 0.02 eV
Reaction energy: -0.75 ± 0.02 eV

Reactant: O=C[C@H]1C(=O)[C@H]1CS
Product: O=C1/C(=C\O)C1CS
Barrier: 2.69 ± 0.02 eV
Reaction energy: +0.53 ± 0.02 eV

* * *

Reactant: C=C=C1C=CC1=O
Product: C=C=C=CC=C=O
Barrier: 1.20 ± 0.01 eV
Reaction energy: +0.15 ± 0.01 eV

Reactant: C=C=C1C=CC1=O
Product: C#CC1=C(O)C=C1
Barrier: 2.88 ± 0.01 eV
Reaction energy: +1.84 ± 0.01 eV

Reactant: C=C=C1C=CC1=O
Product: C#CC1=CCC1=O
Barrier: 3.51 ± 0.01 eV
Reaction energy: -0.07 ± 0.01 eV

Reactant: C=C=C1C=CC1=O
Product: C1=CC2=C(C=C2)O1
Barrier: 4.36 ± 0.01 eV
Reaction energy: +1.26 ± 0.01 eV

* * *

Reactant: C[C@]1(N)P[C@H]1N.SC1=CCC=N1
Product: C[C@@]1(N)[C@H](N)P1[C@H]1CCC(S)=N1
Barrier: 1.22 ± 0.04 eV
Reaction energy: -1.15 ± 0.04 eV

Reactant: C[C@]1(N)P[C@H]1N.SC1=CCC=N1
Product: C[C@@]1(N)[C@H](N)P1[C@@H]1CCN=C1S
Barrier: 1.23 ± 0.04 eV
Reaction energy: -1.10 ± 0.04 eV

Reactant: C[C@]1(N)P[C@H]1N.SC1=CCC=N1
Product: C[C@]1(N)P[C@]1(N)[C@]1(S)CCC=N1
Barrier: 2.16 ± 0.09 eV
Reaction energy: -0.99 ± 0.04 eV

* * *

Reactant: NSC1=NC1.S=C1CSNO1
Product: NSC1(SC2=CSNO2)CN1
Barrier: 1.08 ± 0.03 eV
Reaction energy: -0.71 ± 0.03 eV

Reactant: NSC1=NC1.S=C1CSNO1
Product: SC1(NSC2=NC2)CSNO1
Barrier: 1.32 ± 0.03 eV
Reaction energy: -0.43 ± 0.03 eV

Reactant: NSC1=NC1.S=C1CSNO1
Product: NS[C@]1(S[C@@H]2CSNO2)C=N1
Barrier: 1.62 ± 0.03 eV
Reaction energy: -0.31 ± 0.03 eV

* * *

Reactant: CCC1C=C(Cl)C1
Product: C=C(Cl)/C=C/CC
Barrier: 1.49 ± 0.02 eV
Reaction energy: -0.41 ± 0.02 eV

Reactant: CCC1C=C(Cl)C1
Product: C#CCl.C=CCC
Barrier: 3.53 ± 0.09 eV
Reaction energy: +1.83 ± 0.02 eV

* * *

Reactant: CC1(N)N=N1.O=C1CPC1F
Product: CPC(F)C(=O)NC1(C)N=N1
Barrier: 2.34 ± 0.03 eV
Reaction energy: -1.43 ± 0.03 eV